Computed activation energies (gas phase, no zero-point energy)

# C[C@@](O)(C=O)N1C[C@@H]1N

| product | barrier (kJ/mol) |
|---|---|
| C[C@@]1(O)[C@@H](O)N[C@H]2CN21 | 148 ± 3 |
| CC(=O)C=O.NC1CN1 | 187 ± 3 |
| C[C@@]1(N2C[C@@H]2N)O[C@@H]1O | 227 ± 3 |
| CC(O)(C=O)NCC=N | 256 ± 3 |
| C/C(O)=C/O.NC1=NC1 | 274 ± 3 |
| CC(=O)N1CC1N.[C-]#[O+].[H][H] | 287 ± 3 |

* * *

# C/C(S)=C/C(F)=S

| product | barrier (kJ/mol) |
|---|---|
| CC(=S)C=C=S.F | 129 ± 2 |
| CC(=S)/C=C(\F)S | 216 ± 2 |
| C=C(S)/C=C(/F)S | 222 ± 2 |
| C[C@@H]1S[C@H]1C(F)=S | 233 ± 9 |
| CC(S)=C=C=S.F | 265 ± 2 |
| CC(S)=C=C(F)S | 288 ± 2 |